Lowest calculated barriers found (gas phase, no zero-point energy; relative to separate molecules; products apart, ions in contact; closed-shell steps only)

# C=c1cc(C)c(=C)p1N
1. C=C1C=C(C)C(C)=P1=N; ΔE = 25.8 ± 0.6 kcal/mol, barrier 58.1 ± 0.6 kcal/mol  ([1,4] hydrogen shift)
2. C=C=C(C)/C=C1/CP1N; ΔE = 46.7 ± 0.6 kcal/mol, barrier 68.6 ± 0.6 kcal/mol  ([1,5] shift of a group)
3. CC1=C[C@@]23CC[C@@]12P3N; ΔE = 55.2 ± 0.7 kcal/mol, barrier 95.6 ± 2.2 kcal/mol

---

# CS/C=C(/C)C/N=C\N
1. CSCC1(C)CN1C=N; ΔE = 15.2 ± 0.6 kcal/mol, barrier 46.9 ± 0.6 kcal/mol
2. C/C=C/SC.C=NC=N; ΔE = 30.2 ± 0.6 kcal/mol, barrier 56.2 ± 0.6 kcal/mol
3. CC1=CSCC(N)NC1; ΔE = -3.6 ± 0.6 kcal/mol, barrier 70.7 ± 0.6 kcal/mol
4. C=C=CSC.C=NCN; ΔE = 51.2 ± 0.6 kcal/mol, barrier 84.7 ± 0.6 kcal/mol
5. CSCC1(C)CN=CN1; ΔE = -11.0 ± 0.6 kcal/mol, barrier 85.4 ± 0.7 kcal/mol

---

# C=C=C(N)ON.N#C/C(F)=C\O
1. C=C=C(N)ONC(O)C(F)=C=N; ΔE = 7.6 ± 0.8 kcal/mol, barrier 47.3 ± 0.9 kcal/mol  (addition)
2. C=C=C[NH3+].N#C/C(F)=C\[O-].N=O; ΔE = 24.4 ± 0.9 kcal/mol, barrier 59.3 ± 0.8 kcal/mol

---

# CC/C=C(N)\C(C)=C(\N)F
1. CC/C=C(/N)C(C)=C=N.F; ΔE = 19.7 ± 0.7 kcal/mol, barrier 55.8 ± 0.7 kcal/mol  (loss of hydrogen fluoride)
2. CCCC(=N)/C(C)=C(/N)F; ΔE = -5.5 ± 0.7 kcal/mol, barrier 60.8 ± 0.7 kcal/mol  ([1,3] hydrogen shift)
3. C.C/C=C\C(N)=C=C(N)F; ΔE = 36.0 ± 0.7 kcal/mol, barrier 97.1 ± 0.7 kcal/mol  (loss of methane)

---

# C=CNC(C)N.N=CSN=C=O
1. C=CNC(C)N/C(O)=N\SC=N; ΔE = -7.7 ± 0.9 kcal/mol, barrier 37.2 ± 0.9 kcal/mol  (addition)

---

# C#CNC1=C=C(C)C=C(C)C1
1. CC1=CC(C)=C2C=[C-][NH+]=C2C1; ΔE = -38.6 ± 0.8 kcal/mol, barrier 12.0 ± 0.8 kcal/mol  (ring closure (ring of 5))
2. C#CNc1cc(C)cc(C)c1; ΔE = -69.0 ± 0.8 kcal/mol, barrier 41.1 ± 0.8 kcal/mol

---

# COC(C)SC(C)C
1. C=COC.CC(C)S; ΔE = 21.8 ± 0.6 kcal/mol, barrier 61.3 ± 0.6 kcal/mol
2. C=CC.COC(C)S; ΔE = 23.4 ± 0.6 kcal/mol, barrier 72.0 ± 0.6 kcal/mol  (loss of propene)
3. CC=S.COC(C)C; ΔE = 22.1 ± 0.6 kcal/mol, barrier 74.0 ± 0.6 kcal/mol
4. C=O.C[CH-][SH+]C(C)C; ΔE = 69.7 ± 0.6 kcal/mol, barrier 74.8 ± 0.6 kcal/mol  (loss of formaldehyde)
5. CC(C)COC(C)S; ΔE = -3.6 ± 0.6 kcal/mol, barrier 97.5 ± 2.1 kcal/mol

---

# CO/C=C1/[C]O1.O=C=C1CC1O
1. CO/C=C1\O[C@@H]1O[C@@H]1CC1=C=O; ΔE = -57.5 ± 0.5 kcal/mol, barrier 16.3 ± 0.6 kcal/mol  (addition)
2. CO/C=C1\O[C@@H]1[C@H]1C(=C=O)[C@H]1O; ΔE = -64.7 ± 0.5 kcal/mol, barrier 23.0 ± 0.5 kcal/mol  (addition)